Isomers, calculated energies in eV (gas phase, electronic energies; best shapes found; ±0.03 eV)

| isomer | energy |
|---|---|
| C/C=C(/[O-])CS(C)(=O)=O | 0.00 |
| C/C=C(\CS(=O)[O-])OC | 0.20 |
| C/C=C(/O)C=S(C)(=O)[O-] | 0.23 |
| C=S(=O)([O-])C/C(O)=C\C | 0.49 |
| C/[C-]=C(/O)CS(C)(=O)=O | 1.74 |
| C=S(=O)(O)C/C([O-])=C\C | 2.22 |